Isomers, calculated energies in eV (gas phase, no zero-point energy; best shapes found)

isomer,energy
CC1=NCN(C)C1=O,0.00
C=C1NCN(C)C1=O,0.50 ± 0.02
Cc1[nH]c[n+](C)c1[O-],0.66 ± 0.03
C=NC(=C)C(=O)NC,0.99 ± 0.02
C=C(C=O)N/C=N/C,1.43 ± 0.02
C=C1[N-]C[NH+](C)C1=O,2.79 ± 0.03

isomer,energy
COC(CO)C(C)=O,0.00
C=CC(O)(CO)OC,0.34 ± 0.01
CO/C(=C/O)C(C)O,0.46 ± 0.01
CO/C(=C\O)C(C)O,0.51 ± 0.01
CO[C@]1(CO)O[C@@H]1C,0.76 ± 0.01
CO[C@@]1([O-])C[OH+][C@H]1C,2.92 ± 0.01

isomer,energy
C/C=N/C(C)OC(=O)OC#N,0.00
C/C=[N+](\[O-])C(C)C(=O)OC#N,1.83 ± 0.03
C[C@H]1O[C@@]2(OC#N)ON1[C@@H]2C,2.81 ± 0.03

isomer,energy
C=C(Cl)C(N)(O)/C=C\C,0.00
C/C=C\[C@]1(N)O[C@]1(C)Cl,0.18 ± 0.03
C[C@H]1C[C@]2(Cl)[C@H]1[C@]2(N)O,0.49 ± 0.03